Addition, calculated barrier and reaction energy (gas phase, no zero-point energy; relative to separate molecules; closed-shell steps only; from a machine-learned potential)

barrier, reaction energy in kcal/mol
C=P.CO/C=C\C#N → C=PC(=N)/C=C\OC: 39 ± 1, -7 ± 1
CC(=O)/C=C/C#N.CNC → CNCC(C#N)/C=C(/C)O: 46 ± 2, -18 ± 1
CS.N#C/C=C\CN → CSC(C=C=N)CN: 46 ± 1, +4 ± 1
N#C/C=C/C#N.[SiH4] → N#CCC=C=N[SiH3]: 49 ± 1, -21 ± 1
BC.N#C/C=C/Cl → CB/N=C\C=C\Cl: 6 ± 1, -40 ± 1
C=P.N#C/C=C\C(F)F → N#CC(C=C(F)F)CP: 29 ± 1, -19 ± 1
COC(=O)/C=C\C#N.Cl → COC(=O)C(Cl)CC#N: 49 ± 1, -16 ± 1
BC.N#C/C=C/C1CO1 → CB[C@@H](C#N)C[C@H]1CO1: 0 ± 1, -35 ± 1
CN(C)/C=C/C#N.CS → CSC(CC#N)N(C)C: 33 ± 1, -14 ± 1
N#C/C=C/c1cccs1.S → N=C(S)/C=C/c1cccs1: 48 ± 1, -6 ± 1
CN(C)/C=C/C#N.P → CN(C)C(P)C=C=N: 55 ± 1, +13 ± 1
CC/C=C/C#N.F → CCCC(F)C#N: 59 ± 1, -7 ± 1
CS.CS(=O)(=O)/C=C\C#N → CSC(C#N)CS(C)(=O)=O: 40 ± 1, -26 ± 1
CC(=O)C/C=C/C#N.CNC → CNCC(C#N)CCC(C)=O: 89 ± 1, -25 ± 1
BO.C=C/C=C/C#N → C/C=C/C(BO)C#N: 53 ± 1, -32 ± 1
N#C/C=C/CC#N.[SiH4] → N#CCC([SiH3])C=C=N: 59 ± 1, -4 ± 1
CS.N#C/C=C/CCO → CSC(=N)/C=C/CCO: 52 ± 1, -10 ± 1
C=C/C=C\C#N.O → C=C/C=C\C(=N)O: 57 ± 1, -7 ± 1
CS(=O)(=O)/C=C\C#N.NO → CS(=O)(O)=CC(C#N)ON: 28 ± 1, +18 ± 1
N#C/C=C\C(=O)O.O=CO → N#CC=C=C(O)OC(O)O: 52 ± 1, +43 ± 1
CC#C/C=C/C#N.Cl → CC(Cl)=C=CCC#N: 41 ± 1, -11 ± 1
N#C/C=C\Br.Oc1ccccc1 → N=C=CC(Br)Oc1ccccc1: 58 ± 1, +8 ± 1
C=CO.N#C/C=C/F → N#CC(CF)CC=O: 34 ± 1, -31 ± 1
CS/C=C/C#N.P → CS/C=C/C(=N)P: 53 ± 1, -6 ± 1
N#C/C=C/c1ccncc1.[SiH4] → [SiH3]/N=C/C=C/c1ccncc1: 51 ± 1, -24 ± 1